Calculated reactions, lowest barriers found (electronic energies, gas phase; reactants and products apart; closed-shell steps only)

**CC(C)=C1CC[C@@H](C)[C@@H]1C**

| product | barrier (kcal/mol) | reaction energy (kcal/mol) |
|---|---|---|
| C.C=C(C)C1=CC(C)CC1 | 79 ± 1 | 16 ± 1 |


**NC1COCOC1**

| product | barrier (kcal/mol) | reaction energy (kcal/mol) |
|---|---|---|
| C1=COCOC1.N | 75 ± 1 | 13 ± 1 |
| C=O.NC1COC1 | 83 ± 1 | 39 ± 1 |
| C=C(N)COCO | 85 ± 1 | 7 ± 1 |
| OCC1COCN1 | 87 ± 1 | 0 ± 1 |
| CC1(N)COCO1 | 87 ± 1 | -6 ± 1 |
| CC(N)COC=O | 90 ± 2 | -16 ± 1 |
| N=C1COCOC1.[H][H] | 110 ± 1 | 33 ± 1 |


**CC/C(CC(C)=O)=N\C**

| product | barrier (kcal/mol) | reaction energy (kcal/mol) |
|---|---|---|
| CC/C(=C/C(C)=O)NC | 55 ± 1 | -9 ± 1 |
| [CH2-][N+]1=C(CC)CC1(C)O | 60 ± 1 | 44 ± 1 |
| CCC(/C=C(\C)O)=N\C | 63 ± 1 | 10 ± 1 |
| C=C(O)C/C(CC)=N/C | 70 ± 1 | 9 ± 1 |
| C.C=NC(=C)CC(C)=O | 83 ± 1 | 21 ± 1 |
| C=C=O.CC/C(C)=N\C | 90 ± 1 | 28 ± 1 |


**C#C/C(N)=C/N**

| product | barrier (kcal/mol) | reaction energy (kcal/mol) |
|---|---|---|
| C=C=C(N)C=N | 78 ± 1 | -3 ± 1 |
| N=C1C=CC1N | 88 ± 2 | -5 ± 1 |


**BC=C.CC(C)=N[SiH3]**

| product | barrier (kcal/mol) | reaction energy (kcal/mol) |
|---|---|---|
| BCCN([SiH3])C(=C)C | 30 ± 1 | -13 ± 1 |


**C=C1CC1=C=O.O=c1nc(Cl)[pH]o1**

| product | barrier (kcal/mol) | reaction energy (kcal/mol) |
|---|---|---|
| CC1=C(C(=O)Oc2nc(Cl)po2)C1 | 11 ± 1 | -28 ± 1 |
| O=C1OC2(CC3=C1C3)N=C(Cl)PO2 | 23 ± 1 | -13 ± 1 |
| O=CC1=C(Cp2oc(=O)nc2Cl)C1 | 34 ± 2 | -27 ± 1 |
| C=C1C(=C=O)C[PH]12OC(=O)N=C2Cl | 39 ± 1 | -29 ± 1 |


**CC1=C2OC12.S[C@@]12CC[C@@H]1O2**

| product | barrier (kcal/mol) | reaction energy (kcal/mol) |
|---|---|---|
| CC1=CO[C@@H]1O[C@H]1CCC1=S | 5 ± 1 | -90 ± 1 |


**N[C@@]12CN1[C@@H]2O**

| product | barrier (kcal/mol) | reaction energy (kcal/mol) |
|---|---|---|
| C=N/C(N)=C/O | 28 ± 1 | -24 ± 1 |
| NC1(C=O)CN1 | 41 ± 1 | -22 ± 1 |
| N=C1CNC1O | 53 ± 1 | -18 ± 1 |